Calculated reaction energies (electronic energies, gas phase; relative to separate molecules; products apart, ions in contact; closed-shell steps only)

product, reaction energy (kJ/mol)

Start: CN=C=C(C)/C=C(\C)C#CO
CN=C=C(C)/C=C(\C)C=C=O	-132 ± 3

* * *

Start: C#COCN.CCC(C)N=O
C=C(OCN)O/N=C(\C)CC	-249 ± 3  (addition)

* * *

Start: O=C1OOCC(F)N1Br
O=CC(F)N(Br)C(=O)O	-253 ± 3
O=C(F)OOC/C=N/Br	+37 ± 3
F.O=C1OOC=CN1Br	+70 ± 3  (loss of hydrogen fluoride)
C=[O+]OC(=O)/N=C\F.[Br-]	+263 ± 9  (loss of bromide)

* * *

Start: NOC(=O)/N=C(/Cl)N=O
O=NC1(Cl)N=C([O-])O[NH2+]1	+26 ± 3  (ring closure (ring of 5))
N[O-].O=C=[N+]=C(Cl)N=O	+136 ± 9  (dissociation)